[R]CC(OC(F)(F)F)C(=O)O (loss of water): calculated barriers for 5 substituents R (electronic energies, gas phase; products apart; closed-shell steps only; lowest routes found; ±0.04 eV)

R = dihydroxyboryl: O=C(O)C(CB(O)O)OC(F)(F)F → O.O=C=C(CB(O)O)OC(F)(F)F

barrier, reaction energy (eV)
methoxymethyl: 3.62, 2.03
isopropenyl: 3.61, 1.96
dihydroxyboryl: 3.62, 2.10
2-thienyl: 3.52, 2.00
trifluoromethoxy: 3.42, 1.91